Computed reactions, easiest found (gas phase, no zero-point energy; products apart; closed-shell steps only; machine-learned potential)

Start: C#CC(N)OC(=O)CCCl
→ C#CC=N.O=C(O)CCCl: activation energy 1.06 ± 0.03 eV; energy change 0.59 ± 0.03 eV
→ NC=C=COC(=O)CCCl: activation energy 1.64 ± 0.03 eV; energy change 0.09 ± 0.03 eV  ([3,3] sigmatropic shift)
→ C#CC(N)OC(=O)C=C.Cl: activation energy 2.81 ± 0.03 eV; energy change 0.86 ± 0.03 eV  (loss of hydrogen chloride)
→ C#CC(N)O/C(O)=C\CCl: activation energy 3.36 ± 0.03 eV; energy change 1.12 ± 0.03 eV  ([1,3] hydrogen shift)

Start: NOC1=CN(Br)O1
→ NOC(=O)/C=N/Br: activation energy 0.22 ± 0.02 eV; energy change -3.22 ± 0.02 eV  (ring opening)
→ NOC(=O)/C=N\Br: activation energy 0.71 ± 0.09 eV; energy change -3.11 ± 0.02 eV  (ring opening)
→ NOC1(Br)C=NO1: activation energy 0.90 ± 0.09 eV; energy change -1.24 ± 0.02 eV  ([1,3] shift of a group)

Start: C=CC(Cl)C#CC#N
→ N#CC1=CC(Cl)=CC1: activation energy 2.76 ± 0.03 eV; energy change -1.78 ± 0.02 eV
→ C#C.N#CC=C=CCl: activation energy 3.08 ± 0.02 eV; energy change 1.72 ± 0.02 eV  (loss of acetylene)
→ C=C1C(=C=C=N)C1Cl: activation energy 4.69 ± 0.03 eV; energy change 2.03 ± 0.02 eV